Calculated relative energies of isomers, kcal/mol (electronic energies, gas phase; best shapes found; from a machine-learned potential, ±0.6 kcal/mol)

Cc1cccc(CCl)c1 < CC1=C/C(=C/Cl)C=CC1 < C=C1C=CCC(CCl)=C1 < ClCC1=C[C@H]2C[C@H]2C=C1 < CC1=C=C(CCl)C=CC1
0.0, 24.6, 26.2, 36.9, 74.0

---

C=C=C1C(=N)SCOP1N < C=C=C(PN)C(=N)SC=O < C#C/C(PN)=C(\N)SC=O
0.0, 19.9, 20.8

---

C=CC(=C=O)OC(N)=O < C=CC(=O)C(=O)OC=N < C=C=C(C=O)OC(N)=O < C=C=C1OC(N)OC1=O < C=C=C(OC=N)C(=O)O < C=C=C(O)C(=O)OC=N
0.0, 4.0, 8.2, 12.1, 19.1, 21.0

---

COC(=O)N(C)C=C=P < COC(=O)N(C)C#CP < COC(=NC#CP)OC < COC(=O)N(C)[C]C=P < COC1(O)C(=C=P)N1C
0.0, 7.7, 28.9, 30.1, 53.7

---

CC1(F)NC1=O < C/C(F)=C1\NO1 < C[C@]1(F)[C@H]2ON21
0.0, 52.6, 57.9

---

CCCCC(=N)CC < CCC/C=C(\N)CC < CCCCC1(N)CC1
0.0, 2.7, 14.3